Calculated reactions and barriers (gas phase, no zero-point energy; products apart)

reactant: S=C=C=[C:1]1[CH2:2][CH2:3][S:4]1
product: S=C=C=[C:1]=[S:4].[CH2:2]=[CH2:3]
bonds: broken C1–C2, C3–S4
barrier: 214 ± 9 kJ/mol
reaction energy: +38 ± 2 kJ/mol

reactant: S=C=C=[C:1]1C[CH2:2][S:3]1
product: S=C=C=[CH:1]C[CH:2]=[S:3]
bonds: broken C1–S3, C2–H4; formed C1–H4
barrier: 310 ± 9 kJ/mol
reaction energy: +51 ± 2 kJ/mol